Calculated reactions (electronic energies, gas phase; relative to separate molecules; ±0.03 eV)

reactant: C(=[CH2:3])[OH:4].COC(=O)C[N:2]=[CH2:1]
product: COC(=O)C[NH:2][CH2:1][CH2:3]C=[O:4]
bonds: broken O4–H5; formed C1–C3, N2–H5
barrier: 0.66 eV
reaction energy: -1.33 eV

reactant: C(=[CH2:3])[OH:4].C=NC[C:1](OC)=[O:2]
product: C=NC[C:1](OC)([OH:2])[CH2:3]C=[O:4]
bonds: broken O4–H5; formed C1–C3, O2–H5
barrier: 1.01 eV
reaction energy: -0.46 eV

reactant: C=C[OH:3].C=NC[C:1](OC)=[O:2]
product: C=C[O:3][C:1](CN=C)(OC)[OH:2]
bonds: broken O3–H4; formed C1–O3, O2–H4
barrier: 1.63 eV
reaction energy: -0.04 eV